Hydrogen shift, carried by another molecule, calculated (gas phase, no zero-point energy; reactants and products apart; machine-learned potential, ±4 kJ/mol)

(reaction energy; kJ/mol)
C1NC2CN1O2.FC1=C(Cl)CN1 → C1NC2CN1O2.FC1=NCC1Cl: -55
COC1CON1.[O-]C(F)=C=[NH+]P → COC1CON1.O=C(F)/C=N\P: -137
C1=C[C@H]2N[C@H]2S1.C=C1NC1C#N → C1=C[C@H]2N[C@H]2S1.CC1=NC1C#N: -43
COC([SiH3])Cl.N=C=C1C=NC1 → COC([SiH3])Cl.N#CC1C=NC1: -103